Lowest calculated barriers found (gas phase, no zero-point energy; reactants and products apart)

CC(C)(C)CC=O.F
- CC(C)(C)CC(O)F: ΔE -10.6 ± 0.6 kcal/mol; activation energy 33.1 ± 0.6 kcal/mol
- CC(C)(C)C.O=CF: ΔE -3.9 ± 0.6 kcal/mol; activation energy 66.2 ± 0.6 kcal/mol

---

CC#C/C=C\C
- C=CC=C=CC: ΔE 3.4 ± 0.2 kcal/mol; activation energy 51.1 ± 0.3 kcal/mol
- C=C=C=CCC: ΔE 13.6 ± 0.2 kcal/mol; activation energy 76.0 ± 0.2 kcal/mol

---

CC=O.O=[O+][O-]
- CC(=O)OOO: ΔE -65.8 ± 1.0 kcal/mol; activation energy 15.0 ± 2.3 kcal/mol
- CC1OOOO1: ΔE 4.7 ± 1.1 kcal/mol; activation energy 17.3 ± 1.3 kcal/mol
- O=CCOOO: ΔE -39.0 ± 1.1 kcal/mol; activation energy 28.8 ± 2.2 kcal/mol